Isomers, calculated energies in kcal/mol (electronic energies, gas phase; best shapes found)

| isomer | energy |
|---|---|
| S=C1NC=CC1Br | 0.0 |
| SC1=NC=CC1Br | 10.2 ± 0.5 |
| [S-]C1=C(Br)CC=[NH+]1 | 26.8 ± 0.5 |
| [S-]C1[NH+]=CC=C1Br | 30.9 ± 0.5 |

| isomer | energy |
|---|---|
| C=C(CC(C)(C)O)C(C)=O | 0.0 |
| CC(=O)C(C)(O)C=C(C)C | 1.6 ± 0.4 |
| CC(=O)/C(C)=C/C(C)(C)O | 1.8 ± 0.4 |
| CC(=O)C1(C)CC(C)(C)O1 | 4.6 ± 0.4 |
| C=C(O)C1(C)CC(C)(C)O1 | 14.5 ± 0.4 |

| isomer | energy |
|---|---|
| CCOC(=O)C(C)N=C=S | 0.0 |
| CCOC1OC(=S)N=C1C | 17.3 ± 0.7 |
| CCO/C(O)=C(/C)N=C=S | 22.9 ± 0.7 |
| C/C=C(/OCC)OSC#N | 50.6 ± 0.7 |

| isomer | energy |
|---|---|
| O=C[Si](O)(F)[BH-](S)C#[N+]Cl | 0.0 |
| O[Si]1(Cl)[BH-]2[SH+]C2=NOC1F | 31.3 ± 0.7 |
| O[Si]12[BH-]3[SH+]C1(Cl)N3OC2F | 65.6 ± 0.7 |
| O[Si]1=[BH-]C(=[SH+])N(Cl)OC1F | 106.0 ± 0.7 |
| O[Si]12[BH-]3[SH+]C31N(Cl)OC2F | 106.8 ± 0.7 |

| isomer | energy |
|---|---|
| C=C(N=N)C(F)S | 0.0 |
| FC(S)C1=NNC1 | 5.2 ± 0.5 |
| CN/N=C1\SC1F | 5.2 ± 0.5 |
| F[C@@H](S)[C@@H]1[CH-][NH+]=N1 | 30.6 ± 0.5 |

| isomer | energy |
|---|---|
| O=CC1(F)CCC1 | 0.0 |
| OC(F)C1=CCC1 | 8.4 ± 0.5 |
| OCC1CC=C1F | 16.0 ± 0.5 |
| O[C@@H]1[C@H]2CC[C@@]12F | 24.7 ± 0.5 |
| O[C@@H]1[C@@H]2C[C@@]12CF | 32.7 ± 0.5 |

| isomer | energy |
|---|---|
| CC[C@@](C)(N)[C@@H](F)NS | 0.0 |
| CC[C@@H](F)[C@@](C)(N)NS | 3.1 ± 0.6 |
| CCC(C)([NH3+])[C-](F)NS | 69.8 ± 0.7 |

| isomer | energy |
|---|---|
| C=NC1=C(O)C=CCC1C | 0.0 |
| C=N[C@@]12CC=C[C@]1(O)[C@@H]2C | 15.3 ± 0.7 |
| C=C/C=C(O)\C(=C\C)N=C | 17.6 ± 0.7 |

| isomer | energy |
|---|---|
| C=C1C=C(F)C1C | 0.0 |
| C=C=C/C(F)=C\C | 3.9 ± 0.5 |
| C=C=C/C(F)=C/C | 4.3 ± 0.5 |
| C#CC(C)C(=C)F | 7.1 ± 0.5 |
| C=C1[C@@H]2[C@H](F)[C@@]12C | 23.1 ± 0.5 |
| CC1=CC(F)=C1C | 31.7 ± 0.5 |

| isomer | energy |
|---|---|
| CC/C(C)=C(\C=O)OC | 0.0 |
| COC1=CO[C@@H](C)[C@H]1C | 0.2 ± 0.4 |
| CO[C@]1(C=O)[C@H](C)[C@@H]1C | 7.3 ± 0.4 |